Calculated reactions, lowest barriers found (gas phase, no zero-point energy; relative to the pair in contact; products in contact; machine-learned potential, ±0.6 kcal/mol)

Start: FC(F)(F)OCCCl.[F-]
* C=COC(F)(F)F.F.[Cl-], ΔE = -28 kcal/mol   activation energy 5 kcal/mol  (loss of chloride)
* FCCOC(F)(F)F.[Cl-], ΔE = -24 kcal/mol   activation energy 10 kcal/mol  (substitution at carbon)
* FCCCl.[O-]C(F)(F)F, ΔE = -26 kcal/mol   activation energy 11 kcal/mol  (substitution at carbon)